Calculated reactions, lowest barriers found (electronic energies, gas phase; reactants and products apart; closed-shell steps only)

CO/C(C)=N/C/C=C\N
* C=CC=N.COC(C)=N, ΔE 59 ± 3 kJ/mol   barrier 231 ± 3 kJ/mol
* COC1=NCC(CN)C1, ΔE -54 ± 3 kJ/mol   barrier 387 ± 3 kJ/mol
C/C(N)=C/CO.CC#CC(C)C
* C/C(=C\C(C)C)C(C)(N)/C=C/O, ΔE -117 ± 4 kJ/mol   barrier 194 ± 4 kJ/mol  (addition)
* CC#CC(C)(C)[C@@H](CO)[C@@H](C)N, ΔE -54 ± 4 kJ/mol   barrier 365 ± 4 kJ/mol  (addition)
CB1N(O)C1(N)Cl
* CB(Cl)/C(N)=N/O, ΔE -208 ± 2 kJ/mol   barrier 18 ± 2 kJ/mol
* C/[B-](=N\O)C(=[NH2+])Cl, ΔE -31 ± 2 kJ/mol   barrier 46 ± 2 kJ/mol  (ring opening)
CC[C@@]12C[C@@H]1C(C)(C)N2C
* CC/C(CC=C(C)C)=N\C, ΔE -81 ± 3 kJ/mol   barrier 243 ± 9 kJ/mol
* C=NC(C)(C)[C@H]1C[C@@H]1CC, ΔE -41 ± 3 kJ/mol   barrier 294 ± 9 kJ/mol
* CCC12[CH-]C(C)(C)[N+]1(C)C2, ΔE 263 ± 3 kJ/mol   barrier 350 ± 3 kJ/mol
* C/C=C1\CC1C(C)(C)NC, ΔE 18 ± 3 kJ/mol   barrier 398 ± 3 kJ/mol
C#C[C@@]1(CC)CN[C@H]1N
* C=C=C(CC)CNC=N, ΔE -66 ± 3 kJ/mol   barrier 154 ± 3 kJ/mol
* C#C/C(=C\N)CC.C=N, ΔE 46 ± 3 kJ/mol   barrier 250 ± 3 kJ/mol  (retro-[2+2] cycloaddition)
* C#CC1(CC)C=NC1.N, ΔE 74 ± 3 kJ/mol   barrier 251 ± 3 kJ/mol  (loss of ammonia)
* C=C.C=C=C1CNC1N, ΔE 123 ± 3 kJ/mol   barrier 258 ± 3 kJ/mol  (loss of ethylene)
CSN1CC(=O)C1(C)CBr
* CSN1CC(=O)CC1(C)Br, ΔE -103 ± 3 kJ/mol   barrier 185 ± 3 kJ/mol
* C=C(C)N(CC(=O)Br)SC, ΔE -33 ± 3 kJ/mol   barrier 198 ± 3 kJ/mol
* CSNCC(=O)/C(C)=C/Br, ΔE -14 ± 3 kJ/mol   barrier 289 ± 3 kJ/mol
* CS/N=C/C(O)=C(\C)CBr, ΔE -44 ± 3 kJ/mol   barrier 301 ± 9 kJ/mol